Calculated reactions (gas phase, no zero-point energy; ±0.8 kcal/mol)

reaction, barrier (kcal/mol)
FC(F)(F)Oc1cc(CCl)[nH]n1 -> FC(F)(F)Oc1cc(CCl)n[nH]1 | 51.0
FC(F)(F)Oc1cc(CCl)[nH]n1 -> FC(F)(F)OC1=CC(CCl)N=N1 | 54.3
FC(F)(F)Oc1cc(CCl)[nH]n1 -> Fc1cc(CCl)[nH]n1.O=C(F)F | 79.7
FC(F)(F)Oc1cc(CCl)[nH]n1 -> FC(F)(F)OC1=C/C(=C/Cl)[NH2+][N-]1 | 97.0